Computed reactions and barriers (gas phase, electronic energies; relative to separate molecules)

C/[CH:3]=N\C(Br)=[O:4].C[C:1]1=[CH:2]P1F>>C[C@@:1]12P(F)[C@@H:2]1[C@@H:3](C)N=C(Br)[O:4]2
formed C1–O4, C2–C3
barrier 26 ± 1 kcal/mol   reaction energy -20 ± 1 kcal/mol

C/[CH:3]=N\C(Br)=[O:4].C[C:1]1=[CH:2]P1F>>C[C@@:1]12P(F)[C@@H:2]1[O:4]C(Br)=N[C@@H:3]2C
formed C1–C3, C2–O4
barrier 29 ± 1 kcal/mol   reaction energy -18 ± 1 kcal/mol

C[C:1]1=[CH:2]P1F.O=C(Br)/[N:4]=C\[CH3:3]>>C[C:1]1([N:4](C=[CH2:3])C(=O)Br)P(F)[CH2:2]1
broken C3–H5; formed C1–N4, C2–H5
barrier 43 ± 1 kcal/mol   reaction energy -24 ± 1 kcal/mol

C[C:1]1=[CH:2]P1F.O=C(Br)/[N:4]=C\[CH3:3]>>C[C@H:1]1P(F)[C@@H:2]1[N:4](C=[CH2:3])C(=O)Br
broken C3–H5; formed C1–H5, C2–N4
barrier 44 ± 1 kcal/mol   reaction energy -23 ± 1 kcal/mol

C/[CH:2]=N\C(Br)=[O:3].FP1C=C1[CH3:1]>>C[CH:2](/N=C(/Br)[OH:3])[CH2:1]C1=CP1F
broken C1–H4; formed C1–C2, H4–O3
barrier 47 ± 1 kcal/mol   reaction energy -7 ± 1 kcal/mol

C/C=N\[C:3](Br)=[O:4].FP1C([CH3:1])=[CH:2]1>>C/C=N\[C@:3](Br)([C@@H:2]1C(=[CH2:1])P1F)[OH:4]
broken C1–H5; formed C2–C3, H5–O4
barrier 48 ± 1 kcal/mol   reaction energy 3 ± 1 kcal/mol

C(C=[CH2:4])=[CH2:3].CSC(=O)C[c:1]1scc[cH:2]1>>CSC(=O)C[C@:1]12SC=C[C@H:2]1[CH2:4]C=C[CH2:3]2
formed C1–C3, C2–C4
barrier 31 ± 1 kcal/mol   reaction energy -22 ± 1 kcal/mol

C(C=[CH2:3])=[CH2:2].O=C(Cc1cccs1)S[CH3:1]>>O=C(Cc1cccs1)S[CH2:1][CH2:2]/C=C\[CH3:3]
broken C1–H4; formed C1–C2, H4–C3
barrier 46 ± 2 kcal/mol   reaction energy -23 ± 1 kcal/mol